Easiest reactions found, calculated (gas phase, no zero-point energy; reactants and products apart; from a machine-learned potential)

Reactions of C=C[C@H](C)[C@H](C)C#CN

| product | barrier (kJ/mol) | reaction energy (kJ/mol) | kind |
|---|---|---|---|
| CC=C=C(N)C/C=C/C | 141 ± 3 | -28 ± 3 | [3,3] sigmatropic shift |
| C=CC=C.CC=C=CN | 242 ± 3 | 82 ± 3 | loss of butadiene |
| C=C[C@@H]1CC(N)=C[C@H]1C | 301 ± 9 | -150 ± 3 |  |
| C=C[C@H](C)[C@H](C)C=C=N | 305 ± 3 | -47 ± 3 |  |

Reactions of NC1(P)CC1.OCC1=C2CP12

| product | barrier (kJ/mol) | reaction energy (kJ/mol) | kind |
|---|---|---|---|
| NC1(PP23=C(C2)C3CO)CC1 | 94 ± 9 | -121 ± 3 | addition |

Reactions of C[SiH2]C=C=C(N)CN=C=O

| product | barrier (kJ/mol) | reaction energy (kJ/mol) | kind |
|---|---|---|---|
| C=NC(=O)C(C#CN)[SiH2]C | 192 ± 3 | 85 ± 3 | [3,3] sigmatropic shift |
| C#CC(=N)CN=C=O.C[SiH3] | 325 ± 3 | 138 ± 3 |  |